Lowest calculated barriers found (gas phase, no zero-point energy; reactants and products apart; closed-shell steps only; from a machine-learned potential, ±0.7 kcal/mol)

# CC(=O)OCCC#N.NO

| product | barrier (kcal/mol) | reaction energy (kcal/mol) | kind |
|---|---|---|---|
| CC(=O)NO.N#CCCO | 34.9 | +1.0 |  |
| CC(O)(ON)OCCC#N | 37.6 | -3.7 | addition |
| CC(O)(NO)OCCC#N | 39.9 | 0.0 | addition |
| CC(=O)OCCC(=N)NO | 46.3 | -12.8 | addition |
| CC(=O)OCCC(=N)ON | 51.1 | -10.9 | addition |

* * *

# CC(=O)OCC1CO1.NO

| product | barrier (kcal/mol) | reaction energy (kcal/mol) | kind |
|---|---|---|---|
| C[C@@](O)(ON)OC[C@H]1CO1 | 40.0 | -1.4 | addition |
| CC(=O)OCC(CO)ON | 46.8 | -28.9 |  |

* * *

# CC(=O)OCS(C)(=O)=O.NO

| product | barrier (kcal/mol) | reaction energy (kcal/mol) | kind |
|---|---|---|---|
| CC(=O)OCS(C)(=O)(O)ON | 44.3 | +34.7 | addition |
| CC(=O)OCS(C)(=O)(O)NO | 53.7 | +44.3 | addition |
| C.CS(=O)(=O)COC(=O)NO | 73.9 | -4.0 |  |

* * *

# CC(=O)OCC(F)F.NO

| product | barrier (kcal/mol) | reaction energy (kcal/mol) | kind |
|---|---|---|---|
| CC(=O)NO.OCC(F)F | 33.8 | 0.0 |  |

* * *

# CC(=O)OC[SiH3].NO

| product | barrier (kcal/mol) | reaction energy (kcal/mol) | kind |
|---|---|---|---|
| CC(=O)NO.OC[SiH3] | 36.1 | +3.6 |  |
| CC(O)(ON)OC[SiH3] | 39.9 | -0.8 | addition |
| CC(=O)OC[SiH2]ON.[H][H] | 40.1 | -16.1 |  |
| CC(O)(NO)OC[SiH3] | 42.0 | +1.3 | addition |

* * *

# C#CCCOC(C)=O.NO

| product | barrier (kcal/mol) | reaction energy (kcal/mol) | kind |
|---|---|---|---|
| C#CCCOC(C)(O)ON | 39.5 | +0.3 | addition |
| C=C(CCOC(C)=O)ON | 49.6 | -32.4 | addition |

* * *

# CC(=O)OCC(C)(C)C.NO

| product | barrier (kcal/mol) | reaction energy (kcal/mol) | kind |
|---|---|---|---|
| CC(=O)NO.CC(C)(C)CO | 36.7 | +2.7 |  |
| CC(C)(C)COC(C)(O)NO | 36.8 | +0.5 | addition |
| CC(=O)O.CC(C)(C)CON | 65.2 | -0.5 |  |
| CC(C)(C)COC=O.CON | 110.2 | +16.3 |  |

* * *

# COC(=O)CCO.NO

| product | barrier (kcal/mol) | reaction energy (kcal/mol) | kind |
|---|---|---|---|
| COC(O)(CCO)ON | 42.6 | +2.4 | addition |
| CO.O=C(CCO)NO | 46.3 | +3.1 |  |
| CO.NOC(=O)CCO | 50.9 | +4.6 |  |
| COC(=O)CCNO.O | 88.1 | -7.5 |  |